Hydrogen transfer between molecules: 4 computed examples (electronic energies, gas phase; relative to separate molecules; products in contact; closed-shell steps only)

barrier, reaction energy in kcal/mol
- C=CCC(N)=O.[CH2-][S+](C)C → C=C/C=C(\N)[O-].C[S+](C)C: 16.5 ± 0.7, +7.1 ± 0.7
- F/C=C1/NS1.OC1(O)CNO1 → F/C=C1/[N-]S1.OC1(O)C[NH2+]O1: 18.0 ± 0.8, +16.7 ± 0.8
- CC1NN=C1P.COCN(C)P → COCN(C)[PH-].C[C@H]1[NH+]=N[C@@H]1P: 25.4 ± 0.9, +25.0 ± 2.2
- C1CN2CC1N2.NC#CON → C1CN2CC1[N-]2.NOC=C=[NH2+]: 41.6 ± 2.1, +34.5 ± 2.1